Easiest reactions found, calculated (gas phase, electronic energies; reactants and products apart; closed-shell steps only)

Start: CC1CCNC1=C=O
- CC1CC=[NH+]/C1=C/[O-]: barrier 60.9 ± 0.6 kcal/mol, ΔE 5.0 ± 0.6 kcal/mol
- CC1=CNCC1.[C-]#[O+]: barrier 67.4 ± 0.6 kcal/mol, ΔE -9.3 ± 0.6 kcal/mol
- C=CC(C)C(N)=C=O: barrier 80.2 ± 0.6 kcal/mol, ΔE 10.0 ± 0.6 kcal/mol
- C=NC(=C=O)C(C)C: barrier 107.0 ± 0.6 kcal/mol, ΔE 8.2 ± 0.6 kcal/mol

Start: C=CC(=S)CN.FC1=CCOC1
- NCC1=CC[C@@H]2COC[C@]2(F)S1: barrier 12.0 ± 0.8 kcal/mol, ΔE -43.3 ± 0.8 kcal/mol
- C=C[C@@H](CN)S[C@H]1COC=C1F: barrier 27.8 ± 0.8 kcal/mol, ΔE -15.1 ± 0.8 kcal/mol

Start: C=C1CC(=C=O)N(O)S1
- C=C1CC(C(=O)O)=NS1: barrier 21.1 ± 0.6 kcal/mol, ΔE -73.7 ± 0.6 kcal/mol
- C=C(S)CC(=C=O)N=O: barrier 34.5 ± 2.2 kcal/mol, ΔE -1.6 ± 0.6 kcal/mol

Start: CCOC1=CC(S)=NCC1
- C=N/C(S)=C\C(=C)OCC: barrier 48.9 ± 0.7 kcal/mol, ΔE 30.7 ± 0.7 kcal/mol
- C=C.O=C1CCN=C(S)C1: barrier 50.2 ± 0.7 kcal/mol, ΔE 14.8 ± 0.7 kcal/mol
- CCOC1C=C(S)N=CC1: barrier 51.4 ± 0.7 kcal/mol, ΔE 12.1 ± 0.7 kcal/mol
- CCOC1=CCNC(S)=C1: barrier 52.4 ± 0.7 kcal/mol, ΔE 9.5 ± 0.7 kcal/mol
- CCC1C(=O)CCN=C1S: barrier 67.7 ± 2.1 kcal/mol, ΔE -12.9 ± 0.7 kcal/mol
- CCOC1=CC(S)=[NH+][CH-]C1: barrier 71.8 ± 0.7 kcal/mol, ΔE 29.5 ± 0.7 kcal/mol
- CCO[C@@H]1C=C(S)N2C[C@H]12: barrier 78.7 ± 0.8 kcal/mol, ΔE 32.4 ± 0.7 kcal/mol
- CCOC1=CCN2[C@@H](S)[C@H]12: barrier 86.9 ± 0.7 kcal/mol, ΔE 30.3 ± 0.7 kcal/mol

Start: [BH3-]N=[N+]=NCC(C)=O
- BN/N=N/CC(C)=O: barrier 16.5 ± 0.6 kcal/mol, ΔE -48.5 ± 0.6 kcal/mol
- CC(=O)C=N.[BH3-][N+]#N: barrier 44.5 ± 2.1 kcal/mol, ΔE -50.3 ± 0.6 kcal/mol
- [BH3-]NN=[N+]=CC(C)=O: barrier 47.4 ± 0.6 kcal/mol, ΔE -9.4 ± 0.6 kcal/mol
- [BH3-]N(N=[N+]=C)C(C)=O: barrier 50.4 ± 0.6 kcal/mol, ΔE -4.4 ± 0.6 kcal/mol
- [BH3-]NN=[N+]1CC(=O)C1: barrier 56.4 ± 0.6 kcal/mol, ΔE 3.6 ± 0.6 kcal/mol

Start: CNC(C)(CN)ON
- C/N=C(/C)CN.NO: barrier 56.2 ± 0.6 kcal/mol, ΔE 18.2 ± 0.6 kcal/mol

Start: CO[C@@H]1[C@H](C)[C@@]1(C)CCl
- CC/C(OC)=C(/C)CCl: barrier 70.2 ± 0.7 kcal/mol, ΔE -8.1 ± 0.6 kcal/mol
- C.C=CC(C)(C=O)CCl: barrier 71.8 ± 2.1 kcal/mol, ΔE -4.5 ± 0.6 kcal/mol
- C/C=C(/OC)C(C)CCl: barrier 74.1 ± 0.6 kcal/mol, ΔE -10.6 ± 0.6 kcal/mol

Start: C=CC(Br)=C=NC
- C/N=C1\CC=C1Br: barrier 30.4 ± 0.5 kcal/mol, ΔE -2.9 ± 0.5 kcal/mol
- CC/C=C(/Br)C#N: barrier 48.4 ± 2.1 kcal/mol, ΔE -29.8 ± 0.5 kcal/mol
- C=N[C]/C(Br)=C\C: barrier 57.7 ± 0.5 kcal/mol, ΔE 20.6 ± 0.5 kcal/mol
- Br.C=CC#CN=C: barrier 58.0 ± 2.1 kcal/mol, ΔE 27.8 ± 0.5 kcal/mol
- C/C=C(/Br)C1=NC1: barrier 65.7 ± 0.5 kcal/mol, ΔE 6.4 ± 0.5 kcal/mol
- C=C/C(Br)=C\N=C: barrier 75.2 ± 0.5 kcal/mol, ΔE -9.8 ± 0.5 kcal/mol